Computed reactions, easiest found (gas phase, no zero-point energy; relative to separate molecules; products apart, ions in contact; closed-shell steps only; from a machine-learned potential)

# F[C@H]1[C@@H](F)[C@@H]1Cl
* F/C=C/C(F)Cl, Ea = 44.7 ± 2.1 kcal/mol   ΔE -17.2 ± 0.4 kcal/mol
* F/C=C(\F)CCl, Ea = 71.4 ± 0.5 kcal/mol   ΔE -13.7 ± 0.4 kcal/mol
* F.FC1C=C1Cl, Ea = 76.4 ± 0.4 kcal/mol   ΔE 22.5 ± 0.4 kcal/mol
* Cl.FC1=CC1F, Ea = 83.2 ± 0.4 kcal/mol   ΔE 31.3 ± 0.4 kcal/mol
* FC1(F)CC1Cl, Ea = 112.8 ± 0.4 kcal/mol   ΔE -9.2 ± 0.4 kcal/mol

* * *

# C=C1[C@H]2C[C@]1(C)NO2
* C=CC(=C)/C(C)=[NH+]\[O-], Ea = 34.4 ± 2.1 kcal/mol   ΔE -12.6 ± 0.6 kcal/mol
* C[C@@]12C[C@H]3ON1[C@]32C, Ea = 84.3 ± 0.6 kcal/mol   ΔE 12.6 ± 0.6 kcal/mol
* C[C@]12[C@@H]3[C@H]1ON[C@@]32C, Ea = 88.3 ± 2.1 kcal/mol   ΔE 5.5 ± 0.6 kcal/mol

* * *

# COC#COC(O)=C(C)C
* CC(C)=C=O.COC=C=O, Ea = 29.1 ± 0.4 kcal/mol   ΔE -17.0 ± 0.4 kcal/mol
* C=C(C)C(=O)O/C=C/OC, Ea = 45.9 ± 0.4 kcal/mol   ΔE -59.2 ± 0.4 kcal/mol

* * *

# C=C(C=O)[C@H]1O[C@@H]1C
* CC(=O)/C=C(\C)C=O, Ea = 58.9 ± 0.3 kcal/mol   ΔE -25.3 ± 0.3 kcal/mol
* C=CC(O)C(=C)C=O, Ea = 61.8 ± 0.3 kcal/mol   ΔE -6.4 ± 0.3 kcal/mol
* C=C(C=O)C(C)C=O, Ea = 62.2 ± 2.0 kcal/mol   ΔE -18.2 ± 0.3 kcal/mol
* C=C(C=O)C(=O)CC, Ea = 63.5 ± 2.0 kcal/mol   ΔE -21.5 ± 0.3 kcal/mol

* * *

# C#CSCC.CC[C@H]1C[C@H]1S
* C=C(SCC)S[C@@H]1C[C@@H]1CC, Ea = 41.6 ± 2.1 kcal/mol   ΔE -37.8 ± 0.8 kcal/mol
* C=C(SCC)[C@]1(CC)C[C@H]1S, Ea = 77.0 ± 0.8 kcal/mol   ΔE -39.7 ± 0.8 kcal/mol

* * *

# CNC#CC(C)(C)N
* CN=C=C=C(C)C.N, Ea = 49.7 ± 0.6 kcal/mol   ΔE 11.9 ± 0.6 kcal/mol
* C=C(C)C#CNC.N, Ea = 72.3 ± 0.6 kcal/mol   ΔE 13.6 ± 0.6 kcal/mol
* C#CNC.CC(C)=N, Ea = 72.9 ± 0.6 kcal/mol   ΔE 18.1 ± 0.6 kcal/mol
* C/N=C\[C-]1[NH2+]C1(C)C, Ea = 73.2 ± 0.6 kcal/mol   ΔE 34.3 ± 0.6 kcal/mol
* CN/C=C1/NC1(C)C, Ea = 78.8 ± 0.6 kcal/mol   ΔE 2.5 ± 0.6 kcal/mol

* * *

# C[C@H]1OCBS[C@@]1(CCl)ON
* CC1OCB[S+]=C1CCl.N[O-], Ea = 53.7 ± 2.1 kcal/mol   ΔE 53.0 ± 2.2 kcal/mol
* C[C-]1[OH+]CBSC1(CCl)ON, Ea = 91.5 ± 0.8 kcal/mol   ΔE 79.0 ± 0.8 kcal/mol

* * *

# CC(N)=C=NC#CO
* C=C(N)C1=NC/1=C/O, Ea = 53.3 ± 0.6 kcal/mol   ΔE -15.9 ± 0.6 kcal/mol
* CC(=N)C1=NC/1=C\O, Ea = 53.8 ± 0.6 kcal/mol   ΔE -18.2 ± 0.6 kcal/mol
* C/C(N)=C/N=C=C=O, Ea = 58.4 ± 0.6 kcal/mol   ΔE -34.6 ± 0.6 kcal/mol
* C#CO.C=C(N)C#N, Ea = 58.5 ± 0.6 kcal/mol   ΔE -15.7 ± 0.6 kcal/mol
* C/C(N)=C\N=C=C=O, Ea = 61.4 ± 0.6 kcal/mol   ΔE -35.0 ± 0.6 kcal/mol

* * *

# C/N=C\Cl.CC1=CC1[SiH3]
* C=N[C@H](Cl)[C@@H]1[C@@H](C)[C@H]1[SiH3], Ea = 19.6 ± 0.6 kcal/mol   ΔE -47.7 ± 0.6 kcal/mol
* C=N[C@H](Cl)[C@@]1(C)C[C@@H]1[SiH3], Ea = 25.5 ± 0.6 kcal/mol   ΔE -48.2 ± 0.6 kcal/mol
* C=NC.CC1=CC1[SiH2]Cl, Ea = 38.1 ± 0.6 kcal/mol   ΔE -33.3 ± 0.6 kcal/mol

* * *

# C=C(OC=N)OCCCl
* C#N.CC(=O)OCCCl, Ea = 27.3 ± 0.6 kcal/mol   ΔE -21.1 ± 0.6 kcal/mol
* C=CCl.CC(=O)OC=N, Ea = 44.6 ± 0.7 kcal/mol   ΔE -9.3 ± 0.6 kcal/mol
* C=COC(=C)OC=N.Cl, Ea = 64.6 ± 0.6 kcal/mol   ΔE 18.2 ± 0.6 kcal/mol

* * *

# CCC(N)(F)CN
* C/C=C(\N)CN.F, Ea = 35.5 ± 0.5 kcal/mol   ΔE 20.7 ± 0.5 kcal/mol
* CCC(=N)CN.F, Ea = 38.7 ± 0.5 kcal/mol   ΔE 17.9 ± 0.5 kcal/mol
* CC(N)(CN)CF, Ea = 80.4 ± 0.5 kcal/mol   ΔE 11.1 ± 0.5 kcal/mol
* C/C=C(/F)CN.N, Ea = 87.4 ± 0.5 kcal/mol   ΔE 27.3 ± 0.5 kcal/mol
* CC.N=C(F)CN, Ea = 107.4 ± 0.5 kcal/mol   ΔE 19.9 ± 0.5 kcal/mol

* * *

# C#CO/N=C(/F)C#CC
* CC#C/C(F)=N\C=C=O, Ea = 21.4 ± 2.1 kcal/mol   ΔE -70.8 ± 0.6 kcal/mol